Loss of propene, calculated reaction energy and barrier (gas phase, electronic energies; products apart; closed-shell steps only)

(reaction energy, barrier; kcal/mol)
C#CN(C)C(=C=O)OCCC | C#CN(C)C(=O)C=O.C=CC | -16 ± 1 | 38 ± 1
CCCNC#CN | C=CC.N=C=CN | 9 ± 1 | 48 ± 1
C=C=CC([SiH3])(CC)C(C)C | C=C/C=C(\[SiH3])CC.C=CC | 7 ± 1 | 53 ± 1
C=CCC(C=C)COC | C=C/C=C\OC.C=CC | 16 ± 1 | 58 ± 1
C=CC[C@@](C)(NO)[C@@H](C)NC | C=C(NO)C(C)NC.C=CC | 22 ± 1 | 62 ± 1
CCCC(C)(CC)C(C)=O | C=CC.CC/C(C)=C(/C)O | 34 ± 1 | 63 ± 1
C=C(C)O/C(=C\C)OC | C=CC.C=CC(=O)OC | -8 ± 1 | 63 ± 1
CCCCC1=CCCC(S)C1 | C=C1CCCC(S)C1.C=CC | 25 ± 1 | 63 ± 1
COC(OC)OC(C)C | C=CC.COC(O)OC | 16 ± 1 | 67 ± 1
CCCSCNNC | C=CC.CNNCS | 22 ± 1 | 78 ± 1
CC(C)COCBr | C=CC.COCBr | 27 ± 1 | 91 ± 2
CC(C)[C@@](C)(Cl)[C@@H](C)F | C=CC.C[C@H](Cl)[C@@H](C)F | 24 ± 1 | 108 ± 1